Computed reactions, easiest found (gas phase, electronic energies; ±0.03 eV)

CC(=S)[C@]1(N)C[C@@H]2CN21
- C/C(S)=C(\N)CC1C=N1: activation energy 1.22 eV, ΔE 0.03 eV
- C=CC/N=C(/N)C(C)=S: activation energy 2.22 eV, ΔE -0.97 eV
- C=C(S)[C@]1(N)C[C@@H]2CN21: activation energy 2.62 eV, ΔE 0.10 eV  ([1,3] hydrogen shift)